Calculated reaction energies (gas phase, no zero-point energy; relative to separate molecules; ±4 kJ/mol)

reaction, reaction energy (kJ/mol)
C#CC1=CCC1.COC#CC=S>>COC#C[C@@H]1C=C=C2CC[C@H]2S1,-91
C#CC1=CCC1.COC#CC=S>>COC1=C=CSC=C1C1=CCC1,-245